Easiest reactions found, calculated (gas phase, no zero-point energy; reactants and products apart; closed-shell steps only; machine-learned potential)

reaction, reaction energy, barrier (kcal/mol)
CC1=C(Cl)ON1.CNP(C)S >> CC1=NOC1Cl.CNP(C)S  -14.3 ± 0.8  33.9 ± 0.8
C[C@]1(O)N[C@@H]1F.OC[SiH](O)O >> C[C@@](N)(O)[C@@H](F)O[Si@@H](O)CO  -35.1 ± 0.8  43.4 ± 0.8
CNNC(C)=C=CF >> C=N.CC(=N)/C=C/F  -22.4 ± 0.6  41.5 ± 0.7
CNNC(C)=C=CF >> C=N.CC(=N)/C=C\F  -22.1 ± 0.6  44.3 ± 0.6
CNNC(C)=C=CF >> C#CC(=C)NNC.F  12.9 ± 0.6  51.4 ± 0.6
CNNC(C)=C=CF >> C=N.CC(N)=C=CF  -3.3 ± 0.6  79.7 ± 0.6
CCC(O)C(C)(N)N >> CCC(O)C(C)=N.N  11.7 ± 0.6  55.4 ± 0.6
CCC(O)C(C)(N)N >> C.CCC(O)C(=N)N  7.9 ± 0.6  89.8 ± 0.6
CCC(O)C(C)(N)N >> CC.CC(N)(N)C=O  17.1 ± 0.6  90.5 ± 0.6
CCC(O)C(C)(N)N >> CC(N)N.CCC=O  19.2 ± 0.6  93.2 ± 0.6
CC1(N)CC(=N)CS1 >> CC(=N)CC(=N)CS  11.1 ± 0.6  42.5 ± 0.6
CC1(N)CC(=N)CS1 >> C=C(N)CSC(C)=N  10.4 ± 0.6  52.9 ± 0.6
CC1(N)CC(=N)CS1 >> CC1=CC(=N)CS1.N  8.9 ± 0.6  59.0 ± 0.6
CC1(N)CC(=N)CS1 >> CC1(N)CC(N)=CS1  1.2 ± 0.6  71.7 ± 0.6
CC(N)O/N=C/P >> CC(N)ONC=P  7.4 ± 0.5  49.2 ± 0.5
CC(N)O/N=C/P >> CC=N.O/N=C/P  19.3 ± 0.5  50.4 ± 0.5
CC(N)O/N=C/P >> CC=N.O=NCP  31.9 ± 0.5  53.4 ± 0.5
CC(N)O/N=C/P >> CC(N)=O.N=CP  -31.6 ± 0.5  56.2 ± 2.1
CC(N)O/N=C/P >> C=CN.O=NCP  34.9 ± 0.5  57.7 ± 0.5
C=C(C)/C(C)=C/Cl >> CC1=C(C)C(Cl)C1  4.4 ± 0.5  38.7 ± 0.5
CCC1=C([SiH3])C1 >> CCC(C)=C=[SiH2]  -0.2 ± 0.4  64.3 ± 2.1
CCC1=C([SiH3])C1 >> CC=C=C(C)[SiH3]  -15.4 ± 0.4  80.4 ± 0.4